Calculated reactions (gas phase, electronic energies; relative to separate molecules; closed-shell steps only; ±0.6 kcal/mol)

Start: CC1=C(C)C(=O)SCS1

| product | barrier (kcal/mol) |
|---|---|
| C=S.CC(=S)C(C)=C=O | 45.4 |
| [CH2-][s+]1sc(C)c(C)c1=O | 60.7 |
| CC(=C=O)C(C)SC=S | 67.7 |
| C=C1SCSC(O)=C1C | 89.3 |
| CC1=CCSCSC1=O | 114.8 |

Start: CCC(C)(O)CCl

| product | barrier (kcal/mol) |
|---|---|
| CCC(O)(Cl)CC | 66.5 |
| CC/C(C)=C/Cl.O | 71.0 |
| C=C(CC)CCl.O | 71.4 |
| C/C=C(\C)CCl.O | 71.5 |
| CC.CC(=O)CCl | 87.8 |
| CCC(C)=O.CCl | 90.0 |
| C.CCC(=O)CCl | 91.4 |

Start: C#CC(=O)C=O.C#CC(Cl)=C=O

| product | barrier (kcal/mol) |
|---|---|
| C#CC(=O)C1C=C=C(Cl)C(=O)O1 | 14.3 |
| C#CC1(C=O)C=C=C(Cl)C(=O)O1 | 16.1 |
| O=CC(=O)C1=CC=C=C(Cl)C1=O | 18.7 |
| O=CC(=O)C1=CC(=O)C(Cl)=C=C1 | 21.5 |
| C#CC(=O)C1OC=C=C(Cl)C1=O | 28.9 |